Ring closure (ring of 6), calculated (gas phase, electronic energies; closed-shell steps only; from a machine-learned potential)

barrier, reaction energy in kJ/mol
CC(=O)/C=C(\[O-])Cc1ccc(C(F)(F)F)cc1 → CC(=O)[C@@H]1C(=O)CC2=C[C@@H]1C(C(F)(F)F)=C[CH-]2: 301 ± 5, +291 ± 5
C=N/C=C(\C#CBr)C1(C)CS1 → CC1(C2=C=C(Br)CN=C2)CS1: 121 ± 3, -14 ± 4
O=C=C1CN1C(=O)C#CCl → O=C1C(Cl)=C=C([O-])[N+]2=C1C2: 86 ± 3, +52 ± 9
C=CN(C)C(=C)/N=C\S → C=C1[N-]C(S)CC=[N+]1C: 136 ± 3, +77 ± 3
C#C/C=N\C(=C=N)C=C → C=CC1=NC=C=CC1=N: 83 ± 3, -17 ± 9